Loss of ethylene, calculated (gas phase, electronic energies; products apart; closed-shell steps only)

(barrier, reaction energy; kcal/mol)
CCS/C(F)=C(\C)C=O → C=C.CC(C=O)C(F)=S: 47.9 ± 0.6, 24.0 ± 0.6
C=N/C(=C/OCO)CC → C=C.CN=C=COCO: 66.1 ± 0.6, 40.3 ± 0.6
CCOC1C=CN(C)C1 → C=C.CN1C=CC(O)C1: 71.6 ± 0.6, 17.0 ± 0.6
CCN(C)/C=C/OC(F)(F)F → C/N=C/COC(F)(F)F.C=C: 59.1 ± 0.8, 18.3 ± 0.8
C#C[C@@](CC)(CO)[C@H](C)S → C=C.C=C=C(CO)C(C)S: 57.5 ± 0.7, 25.1 ± 0.7
C=CO/C(CC(N)O)=C(/C)O → C=C.CC(=O)C(=O)CC(N)O: 65.3 ± 2.1, -3.9 ± 0.8
CCOC#CSCC → C=C.CCSC=C=O: 31.2 ± 0.6, -11.4 ± 0.6
C=CN(C)CCC(C)=O → C/N=C\CC(C)=O.C=C: 79.5 ± 0.6, 22.4 ± 0.6
CCCCSN → C=C.CCSN: 90.1 ± 0.4, 25.5 ± 0.4
CC#CN(N)CC → C=C.CC=C=NN: 50.1 ± 0.5, 9.8 ± 0.5
CCOC(Br)CCl → C=C.OC(Br)CCl: 70.4 ± 0.5, 20.0 ± 0.5
C=CN(C)CC → C/C=N/C.C=C: 57.4 ± 0.5, 17.3 ± 0.4